Computed reactant, transition state and product (gas phase, electronic energies; machine-learned potential, ±0.6 kcal/mol)

C=C=C1CCSC1(C)N → C=C=C(CCS)C(C)=N

Reactant (Å):
C 1.6 1.6 1.9
C 1.0 1.0 0.9
C 0.5 0.3 -0.1
C 0.6 0.7 -1.6
C -0.9 0.8 -2.0
S -1.8 -0.6 -1.2
C -0.4 -0.9 0.1
C -1.1 -0.9 1.5
N 0.3 -2.1 -0.1
H 2.6 1.3 2.2
H 1.1 2.4 2.4
H 1.1 1.7 -1.7
H 1.1 -0.1 -2.1
H -1.4 1.7 -1.8
H -1.0 0.6 -3.1
H -1.8 -1.8 1.6
H -1.6 -0.0 1.7
H -0.3 -1.0 2.2
H -0.3 -2.9 -0.0
H 0.7 -2.1 -1.0

Transition state (Å), 37.1 kcal/mol above it:
C 1.0 2.0 1.8
C 0.7 1.1 0.9
C 0.4 0.2 -0.1
C 0.6 0.5 -1.5
C -0.7 0.9 -2.2
S -2.0 -0.4 -1.8
C -0.1 -1.1 0.4
C -0.4 -1.3 1.8
N -0.1 -2.1 -0.4
H 1.9 2.1 2.2
H 0.2 2.8 2.0
H 1.4 1.3 -1.6
H 1.1 -0.4 -2.0
H -1.0 1.8 -1.8
H -0.6 1.0 -3.2
H -0.8 -2.3 2.0
H -1.2 -0.5 2.1
H 0.5 -1.1 2.5
H -0.5 -3.0 -0.0
H -0.3 -1.9 -1.4

Product (Å), at 8.3 kcal/mol:
C 0.5 2.2 1.7
C 0.5 1.1 0.9
C 0.4 0.1 0.0
C 0.7 0.3 -1.4
C -0.4 0.9 -2.2
S -2.0 0.0 -2.0
C 0.1 -1.2 0.5
C -0.2 -1.4 2.0
N 0.1 -2.2 -0.3
H 1.4 2.5 2.2
H -0.4 2.8 1.8
H 1.6 0.9 -1.6
H 1.0 -0.7 -1.9
H -0.6 1.9 -1.8
H -0.2 1.0 -3.3
H -0.5 -2.4 2.2
H -1.0 -0.7 2.3
H 0.6 -1.1 2.6
H -0.1 -3.1 0.2
H -1.5 -1.2 -2.2

Changing bonds at start, saddle and product (Å; atoms numbered as listed): S6–C7 1.87, 2.99, 3.58; N9–H20 1.01, 1.04, 2.73; S6–H20 2.90, 2.30, 1.34